Isomers by computed energy, kJ/mol (electronic energies, gas phase; best shapes found; from a machine-learned potential)

C[C@H]1ON=C(F)[C@H]1O < C/C=C(O)/C(F)=N\O < C/C=C(O)/C(F)=[NH+]\[O-] < C[C@H]1C(=O)[C@@H](F)N1O < C/C=C(\O)C(F)N=O < C=C[C@]1(O)[C@@H](F)N1O
0, 9 ± 2, 45 ± 2, 49 ± 2, 91 ± 2, 129 ± 2

C=C/C(C)=C(/C=N)CO < C=C/C(C)=C(\C=N)CO < CC1=CCC1(C=N)CO < C=C=CCC(C=N)CO < C=C=CC/C(=C/N)CO
0, 7 ± 3, 29 ± 3, 73 ± 3, 85 ± 3

CC(=S)C1=C2OC(C=C2Br)C1 < CC(=S)C1=CC2CC(Br)=C1O2 < C[C@]12S[C@@]3(Br)C[C@@H]4OC3=C1[C@@H]42
0, 5 ± 9, 57 ± 9

CC1=NC(C)=C(CN)CC1 < C=C1CCC(CN)C(C)=N1 < CC1=N[C@H](C)CC[C@]12CN2
0, 14 ± 3, 56 ± 3

CCC(F)/C(N)=C/C=O < CCC(F)C(=N)/C=C\O < C[C@H]1[C@H](F)[C@@]1(N)/C=C\O
0, 21 ± 3, 127 ± 3

C=C(CNS)NC < C/N=C(/C)CNS < CNC1(C)CN1S
0, 2 ± 2, 62 ± 2

C=C=NC1(C)CC(C)(C)SN1 < C=C1N=C(C)C1C(C)(C)SN < C=C=N/C(C)=C\C(C)(C)SN
0, 28 ± 3, 52 ± 3

CCC1(C)CNO[SiH2]S1 < CCC(C)(CN=O)S[SiH3] < CCC(CN=O)CS[SiH3]
0, 215 ± 3, 222 ± 3

CC=C=CC(C)C(=O)CP < CC(O)=C=CC(C)/C=C/P < CC1=C=C[C@H](C)[C@@H](CP)O1
0, 61 ± 3, 108 ± 3

CC1=C(C#N)CCS1 < C=C/C(C#N)=C(/C)S < C/C=C(/C#N)C(C)=S < C=C(S)/C(C#N)=C\C < C=C[C@]1(C#N)S[C@H]1C < CC/C(C#N)=C1\CS1 < C=CC(=C=N)C(C)=S
0, 75 ± 2, 84 ± 2, 101 ± 2, 105 ± 2, 118 ± 2, 168 ± 2